Lowest calculated barriers found (electronic energies, gas phase; products apart; closed-shell steps only; machine-learned potential)

Reactions of C/C=N/[C@]1(C)[C@@H](C)CN1C
1. C=NC(C)(/N=C/C)C(C)C; barrier 3.28 ± 0.09 eV, ΔE = -0.22 ± 0.03 eV

Reactions of O=C1CCC1CF
1. C=CCCC(=O)F; barrier 2.20 ± 0.02 eV, ΔE = -0.75 ± 0.02 eV
2. C=C.O=C=CCF; barrier 2.28 ± 0.02 eV, ΔE = 1.21 ± 0.02 eV  (retro-[2+2] cycloaddition)
3. C=C=O.C=CCF; barrier 2.34 ± 0.02 eV, ΔE = 1.13 ± 0.02 eV  (retro-[2+2] cycloaddition)
4. C=C1CCC1=O.F; barrier 2.64 ± 0.02 eV, ΔE = 0.52 ± 0.02 eV  (loss of hydrogen fluoride)
5. O=C1CCC(F)C1; barrier 3.31 ± 0.02 eV, ΔE = -0.99 ± 0.02 eV
6. O=C[C@H]1C[C@H]1CF; barrier 3.40 ± 0.02 eV, ΔE = 0.27 ± 0.02 eV
7. O=CCC/C=C/F; barrier 3.41 ± 0.02 eV, ΔE = 0.13 ± 0.02 eV
8. O=C[C@H]1C[C@@H]1CF; barrier 3.44 ± 0.02 eV, ΔE = 0.26 ± 0.02 eV
9. OC1=C(CF)CC1; barrier 3.49 ± 0.02 eV, ΔE = 0.54 ± 0.02 eV  ([1,3] hydrogen shift)
10. O=CC1(CF)CC1; barrier 3.49 ± 0.02 eV, ΔE = 0.22 ± 0.02 eV
11. OC1=CCC1CF; barrier 3.58 ± 0.02 eV, ΔE = 0.65 ± 0.02 eV
12. O=C1CCCC1F; barrier 3.66 ± 0.02 eV, ΔE = -0.74 ± 0.02 eV

Reactions of C=NCC(CC)C(C)(C)C
1. C/C=C\C(C)(C)C.C=NC; barrier 2.54 ± 0.03 eV, ΔE = 1.00 ± 0.03 eV
2. C=C(CC)C(C)(C)C.C=N; barrier 2.88 ± 0.03 eV, ΔE = 0.74 ± 0.03 eV

Reactions of N=C1OC(Cl)(N=O)S1
1. N=C=S.O=NC(=O)Cl; barrier 1.22 ± 0.03 eV, ΔE = -0.24 ± 0.02 eV  (retro-[2+2] cycloaddition)
2. N=C=O.O=NC(=S)Cl; barrier 1.54 ± 0.02 eV, ΔE = -0.20 ± 0.02 eV  (retro-[2+2] cycloaddition)
3. N=C1OC(Cl)=NOS1; barrier 1.97 ± 0.09 eV, ΔE = -0.30 ± 0.02 eV  ([1,3] shift of a group)

Reactions of C=NOC(C)CC(=O)CC
1. CCC1=CC(C)ONCO1; barrier 2.10 ± 0.03 eV, ΔE = 0.54 ± 0.03 eV
2. C/C=C1/CC(C)ONCO1; barrier 2.10 ± 0.03 eV, ΔE = 0.54 ± 0.03 eV
3. C/C=C/C(=O)CC.CN=O; barrier 2.55 ± 0.03 eV, ΔE = 1.28 ± 0.03 eV
4. C=NOC(C)/C=C(\O)CC; barrier 3.04 ± 0.03 eV, ΔE = 0.41 ± 0.03 eV  ([1,3] hydrogen shift)

Reactions of N[C@H]1C[C@@]2([SiH3])CCN(C2)O1
1. N[C@H](O)C[C@@]1([SiH3])CC=NC1; barrier 2.16 ± 0.03 eV, ΔE = -1.46 ± 0.03 eV
2. CCN1CC(=[SiH2])CC(N)O1; barrier 3.93 ± 0.09 eV, ΔE = 1.02 ± 0.03 eV
3. CC1([SiH3])CCN(OC=N)C1; barrier 4.26 ± 0.03 eV, ΔE = 0.09 ± 0.03 eV